Isomers by computed energy, kcal/mol (electronic energies, gas phase; best shapes found; from a machine-learned potential, ±0.6 kcal/mol)

| isomer | energy |
|---|---|
| C=C(C)OCNC=O | 0.0 |
| O=C1CCNCOC1 | 2.9 |
| C=C1COCNCO1 | 19.0 |
| C=NCOCC(C)=O | 20.2 |
| C=NCOCC(=C)O | 28.3 |
| C=NCOC(=C)CO | 31.1 |

| isomer | energy |
|---|---|
| C/N=C(/Cl)C(=O)O | 0.0 |
| CC(=O)/C(Cl)=N/O | 31.9 |
| CN1OC(=O)C1Cl | 42.1 |
| CN(O)C(Cl)=C=O | 66.4 |
| CN1OC(O)=C1Cl | 74.1 |